Calculated start, saddle point and product (electronic energies, gas phase; ±0.8 kcal/mol)

CO/C(=C\CN=C=O)C(C)=O → CO[C@]1(C(C)=O)C(=O)N2C[C@@H]21

Reactant (Å):
C -0.82 -1.57 0.42
O -0.87 -0.21 0.86
C -0.17 0.64 0.05
C 1.13 0.90 0.22
C 1.97 0.26 1.28
N 2.92 -0.69 0.72
C 2.91 -1.41 -0.25
O 3.02 -2.15 -1.15
C -0.97 1.35 -1.01
C -2.45 1.10 -1.02
O -0.42 2.09 -1.80
H -1.51 -2.12 1.05
H -1.11 -1.65 -0.62
H 0.19 -1.98 0.54
H 1.59 1.60 -0.46
H 2.54 1.01 1.81
H 1.34 -0.26 2.00
H -2.88 1.35 -0.05
H -2.66 0.05 -1.20
H -2.91 1.71 -1.80

Transition state (Å), 54.3 kcal/mol above it:
C -0.81 -1.58 0.86
O -0.76 -0.16 0.93
C 0.07 0.46 0.01
C 1.07 1.32 0.53
C 1.83 0.71 1.62
N 2.46 -0.16 0.60
C 1.55 -0.49 -0.32
O 1.57 -1.17 -1.30
C -0.54 0.87 -1.31
C -1.88 0.31 -1.67
O 0.08 1.63 -2.03
H -1.62 -1.89 1.52
H -1.00 -1.93 -0.15
H 0.13 -2.02 1.21
H 1.46 2.14 -0.06
H 2.59 1.34 2.08
H 1.24 0.18 2.36
H -2.57 0.37 -0.83
H -1.76 -0.75 -1.92
H -2.27 0.84 -2.54

Product (Å), at 33.4 kcal/mol:
C -1.12 -1.35 1.05
O -0.92 0.05 0.88
C 0.12 0.41 0.01
C 1.22 1.28 0.58
C 2.00 0.53 1.56
N 2.32 0.28 0.11
C 1.27 -0.58 -0.33
O 1.32 -1.64 -0.88
C -0.45 0.97 -1.31
C -1.56 0.18 -1.93
O 0.02 1.97 -1.80
H -1.99 -1.44 1.70
H -1.32 -1.85 0.10
H -0.26 -1.82 1.52
H 1.35 2.32 0.37
H 2.81 1.04 2.06
H 1.54 -0.27 2.12
H -2.41 0.14 -1.24
H -1.23 -0.84 -2.10
H -1.85 0.64 -2.86

Bond lengths, start to saddle to product (Å; atoms in order): C3–C7 3.71, 1.79, 1.56; C4–N6 2.45, 2.03, 1.55